Loss of fluoromethane, calculated (gas phase, no zero-point energy; products apart, ions in contact; closed-shell steps only; machine-learned potential, ±3 kJ/mol)

reaction energy, barrier in kJ/mol
- COC([O-])(F)/C=C/c1ccc(N)cc1 → CF.Nc1ccc(/C=C/C(=O)[O-])cc1: -61, 240
- C[O+](COCC(F)(F)F)[B-](F)(F)F → CF.FB(F)OCOCC(F)(F)F: 89, 275
- CC(C)/C(O)=C/C(=O)CF → CC(C)C(=O)C=C=O.CF: 109, 282
- N#CC/C(O)=C/C(=O)CF → CF.N#CCC(=O)C=C=O: 104, 286
- O=C(/C=C(\O)C(F)(F)F)CF → CF.O=C=CC(=O)C(F)(F)F: 106, 290
- COCCC(=O)/C=C(\O)CF → CF.COCCC(=O)C=C=O: 107, 486